Calculated relative energies of isomers, kcal/mol (gas phase, electronic energies; best shapes found; machine-learned potential, ±0.7 kcal/mol)

isomer,energy
CC(=O)C(Cl)C(O)O,0.0
CC(O)(O)C(Cl)C=O,2.8
C[C@]1(O)O[C@H](O)[C@@H]1Cl,12.3

isomer,energy
C/C=C1\C(=C(/Cl)NC)OS1=O,0.0
CC#C/C(OSO)=C(\Cl)NC,13.8
CC#CC(O[SH]=O)/C(Cl)=N/C,15.5